O=C/C=C/C(F)F with 9 partners: lowest calculated barriers found (gas phase, electronic energies; relative to separate molecules; from a machine-learned potential, ±0.7 kcal/mol)

| partner | products | barrier (kcal/mol) | reaction energy (kcal/mol) |
|---|---|---|---|
| methylenetrimethylphosphorane | CP1(C)(C)CC(C(F)F)C=CO1 | 0.6 | -40.8 |
| formonitrile oxide | O=C[C@H]1C=NO[C@@H]1C(F)F | 10.0 | -41.9 |
| phosphaethene | FC(F)C1C=COCP1 | 15.8 | -30.9 |
| ammonia | NC(/C=C\O)C(F)F | 17.8 | -13.1 |
| methyl vinyl ether | CO[C@H]1C[C@H](C(F)F)C=CO1 | 18.9 | -36.0 |
| hydrogen fluoride | O/C=C\C(F)C(F)F | 24.1 | -4.2 |
| water | O/C=C\C(O)C(F)F | 27.7 | -8.5 |
| formic acid | O=COC(/C=C\O)C(F)F | 29.3 | -5.3 |
| phenol | O=C[C@H]1[C@H]2C=C[C@H](C(O)=C2)[C@@H]1C(F)F | 32.9 | 0.7 |